Easiest reactions found, calculated (gas phase, no zero-point energy; closed-shell steps only; from a machine-learned potential, ±3 kJ/mol)

reaction, reaction energy, barrier (kJ/mol)
SC#CCc1ccncc1>>S[C]/C=C\c1ccncc1,111,271
SC#CCc1ccncc1>>C=C=C(S)C1C=C=CC=N1,307,430